Substituent effects on [R]NCC(=O)O ([1,3] hydrogen shift), computed (gas phase, no zero-point energy; closed-shell steps only; lowest routes found; ±0.02 eV)

R = ethynyl: C#CNCC(=O)O → C#CNC=C(O)O

barrier, reaction energy (eV)
R = acetyl, 1.71, +0.85
R = methylsulfinyl, 2.38, +0.79
R = carboxymethyl, 3.01, +0.89
R = chloro, 3.17, +0.89
R = silyl, 3.17, +0.99
R = fluoro, 3.19, +1.09
R = trifluoromethyl, 3.20, +1.14
R = tert-butyl, 3.20, +0.87
R = 4-pyridyl, 3.20, +0.97
R = cyano, 3.20, +1.07
R = dimethylamino, 3.20, +0.92
R = trimethylsilyl, 3.20, +1.10
R = formyl, 3.22, +0.90
R = ethynyl, 3.22, +1.09
R = dimethylphosphino, 3.22, +0.92
R = bromo, 3.22, +0.85
R = chloromethyl, 3.22, +1.17
R = hydroxy, 3.24, +1.18
R = propynyl, 3.24, +0.99
R = carbamoyl, 3.24, +0.91
R = oxiranyl, 3.24, +0.94
R = acetoxy, 3.26, +0.86
R = methyl, 3.27, +0.95
R = dihydroxyboryl, 3.28, +1.10
R = cyanomethyl, 3.30, +0.98
R = cyclopropyl, 3.31, +0.94
R = mercapto, 3.31, +1.03
R = vinyl, 3.32, +1.09
R = aminomethyl, 3.32, +1.04
R = methoxymethyl, 3.33, +1.18
R = hydroxymethyl, 3.33, +0.99
R = isopropenyl, 3.36, +1.05
R = 2-oxopropyl, 3.38, +0.94